Easiest computed reactions found for C#COC(F)(F)F, by partner (gas phase, no zero-point energy; relative to separate molecules)

| partner | products | barrier (eV) | reaction energy (eV) |
|---|---|---|---|
| dimethylborane | CB(C)/C=C/OC(F)(F)F | 0.19 ± 0.03 | -2.90 ± 0.03 |
| formonitrile oxide | FC(F)(F)Oc1cnoc1 | 0.57 ± 0.03 | -3.70 ± 0.03 |
| dimethylamine | [CH-]=C(OC(F)(F)F)[NH+](C)C | 0.64 ± 0.03 | 0.27 ± 0.03 |
| phosphoric acid | O=P(O)(O)O/C=C/OC(F)(F)F | 1.21 ± 0.04 | -1.58 ± 0.04 |
| methanol | C[OH+]/C=[C-]/OC(F)(F)F | 1.51 ± 0.03 | 1.38 ± 0.03 |
| hydrogen chloride | C=C(Cl)OC(F)(F)F | 1.60 ± 0.03 | -1.78 ± 0.02 |
| methyl hydroperoxide | C=C(OOC)OC(F)(F)F | 1.64 ± 0.03 | -2.04 ± 0.03 |
| water | [OH2+]/C=[C-]/OC(F)(F)F | 1.78 ± 0.02 | 1.74 ± 0.02 |
| trimethylamine | CN(C)C/C=C\OC(F)(F)F | 2.07 ± 0.09 | -2.19 ± 0.03 |